Calculated reactions (electronic energies, gas phase; closed-shell steps only)

CC(C)(C)N1CC1CO
  CC(C)(C)/N=C/CCO   activation energy 267 ± 9 kJ/mol
  C/C(CO)=N/C(C)(C)C   activation energy 299 ± 9 kJ/mol
  C=O.CC(C)(C)N1CC1   activation energy 359 ± 3 kJ/mol


CC(=O)N1CC1CF
  C/C(O)=N/C/C=C\F   activation energy 180 ± 2 kJ/mol
  CC1=NCC(CF)O1   activation energy 183 ± 2 kJ/mol
  C=C(CF)/N=C(/C)O   activation energy 236 ± 2 kJ/mol
  C/C(O)=N\C/C=C/F   activation energy 260 ± 2 kJ/mol
  C=C(O)N1CC1CF   activation energy 296 ± 2 kJ/mol
  C=C1CN1C(C)=O.F   activation energy 316 ± 2 kJ/mol


C[Si](C)(C)C1CN1CC#N
  C=C=N.C[Si](C)(C)C1=NC1   activation energy 268 ± 3 kJ/mol
  C[Si](C)(C)CC/N=C/C#N   activation energy 283 ± 9 kJ/mol
  C=C=N.C[Si](C)(C)C1C=N1   activation energy 305 ± 3 kJ/mol
  CC1CN(CC#N)[Si]1(C)C   activation energy 366 ± 3 kJ/mol


O=C(O)CN1CC1
  OC(O)=CN1CC1   activation energy 313 ± 2 kJ/mol
  C1=NC1.C=C(O)O   activation energy 318 ± 2 kJ/mol
  CN1CC1.O=C=O   activation energy 328 ± 2 kJ/mol
  O.O=C=CN1CC1   activation energy 336 ± 2 kJ/mol
  C=NCCC(=O)O   activation energy 361 ± 9 kJ/mol


Cc1ccc(N2CC2c2cccs2)cc1
  C=C(/N=C1/C=CC(C)=CC1)c1cccs1   activation energy 280 ± 4 kJ/mol


CC#CN1C[C@H]1[C@@H]1CO1
  CC=C=NC/C=C1\CO1   activation energy 159 ± 3 kJ/mol


ClCC1CN1c1ccncc1
  [CH2-]/[N+](=C\CCl)c1ccncc1   activation energy 178 ± 3 kJ/mol
  Cl/C=C\C/N=C1/C=CN=CC1   activation energy 211 ± 3 kJ/mol
  Cl/C=C\C/N=C1\C=CN=CC1   activation energy 246 ± 3 kJ/mol
  ClC[C@H]1C[C@H]2C=NC=CC2=N1   activation energy 248 ± 9 kJ/mol
  Cl/C=C/C/N=C1\C=CN=CC1   activation energy 253 ± 3 kJ/mol
  Cl/C=C/CNc1ccncc1   activation energy 290 ± 3 kJ/mol
  ClCC1CN2C=CC(=N1)C=C2   activation energy 406 ± 9 kJ/mol


CSN1CC1C1CC1
  CS/N=C(/C)C1CC1   activation energy 215 ± 9 kJ/mol
  C1CC1C1CN1.C=S   activation energy 226 ± 2 kJ/mol
  C=CCC1CN1SC   activation energy 290 ± 9 kJ/mol
  CSNCC=C1CC1   activation energy 301 ± 2 kJ/mol


CS(=O)(=O)C1CN1F
  C#[N+]C=S(C)(=O)[O-].F   activation energy 178 ± 3 kJ/mol
  CS(=O)(=O)C1C=N1.F   activation energy 240 ± 3 kJ/mol
  CS(=O)(=O)C1=NC1.F   activation energy 242 ± 3 kJ/mol
  CS(=O)(O)=C1CN1F   activation energy 263 ± 2 kJ/mol
  C=S(=O)(O)C1CN1F   activation energy 271 ± 2 kJ/mol
  C1=NC1.CS(=O)(=O)F   activation energy 278 ± 3 kJ/mol
  CS(=O)(O)=C/C=N/F   activation energy 282 ± 9 kJ/mol


C=CN1CC1C(=O)OC
  COC1=CCN=CCO1   activation energy 149 ± 3 kJ/mol
  C/C=N\C=C\C(=O)OC   activation energy 193 ± 9 kJ/mol
  C=C=NCCC(=O)OC   activation energy 210 ± 9 kJ/mol
  COC(=O)C1CCC=N1   activation energy 219 ± 9 kJ/mol
  C=C(/N=C\C)C(=O)OC   activation energy 220 ± 9 kJ/mol
  C=C=NC(C)C(=O)OC   activation energy 237 ± 9 kJ/mol
  COC/C=N\CC=C=O   activation energy 240 ± 3 kJ/mol


CC(C)(C)C1CN1[SiH3]
  CC(C)(C)/C=N/C[SiH3]   activation energy 281 ± 2 kJ/mol
  C=N[SiH3].CC=C(C)C   activation energy 349 ± 2 kJ/mol


NC1CN1Oc1ccccc1
  C=NC=N.Oc1ccccc1   activation energy 139 ± 3 kJ/mol
  C=NC(N)Oc1ccccc1   activation energy 146 ± 3 kJ/mol
  N[C@H]1CN1[C@H]1C=CC=CC1=O   activation energy 152 ± 9 kJ/mol
  NC1=NC1.O=C1C=CC=CC1   activation energy 174 ± 3 kJ/mol
  N=CCNOc1ccccc1   activation energy 182 ± 3 kJ/mol
  C1=CC[C@]2(C=C1)N[C@@H]1CN1O2   activation energy 328 ± 3 kJ/mol